Calculated reactions, lowest barriers found (gas phase, electronic energies; reactants and products apart; closed-shell steps only)

CC/C(CCPC)=C(/O)F
- CCC(=C=O)CCPC.F: Ea = 201 ± 3 kJ/mol, energy change +39 ± 3 kJ/mol  (loss of hydrogen fluoride)
C=C(OC)SS.CPC1=C(C)S1
- C=C1S[C@]1(PC)[C@@](C)(OC)SS: Ea = 159 ± 4 kJ/mol, energy change -155 ± 4 kJ/mol  (addition)
CCO[C@]1(NN)NN[C@@H]1F
- CCO/C(=N\N)C(F)NN: Ea = 204 ± 3 kJ/mol, energy change -73 ± 3 kJ/mol
- CCO.N/N=C1\NNC1F: Ea = 243 ± 3 kJ/mol, energy change +41 ± 3 kJ/mol  (loss of ethanol)
- CCO[C-]1NNC(F)N[NH2+]1: Ea = 405 ± 3 kJ/mol, energy change +163 ± 3 kJ/mol
CC(C)C(C)(S)C(C)(C)C
- CC(=S)C(C)C.CC(C)C: Ea = 288 ± 3 kJ/mol, energy change +43 ± 3 kJ/mol
- CC(=S)C(C)(C)C.CCC: Ea = 314 ± 3 kJ/mol, energy change +47 ± 3 kJ/mol
CC(C)CNN(C)C
- C=NC.CC(C)CN: Ea = 296 ± 2 kJ/mol, energy change -15 ± 2 kJ/mol
- C=NN(C)C.CCC: Ea = 429 ± 2 kJ/mol, energy change +61 ± 2 kJ/mol
C[Si]1(S)OCONC1=S
- C[Si]1([S-])OCO[NH2+]C1=S: Ea = 133 ± 3 kJ/mol, energy change +120 ± 3 kJ/mol  ([1,4] hydrogen shift)
- C[Si]1(S)OCON=C1S: Ea = 139 ± 3 kJ/mol, energy change +15 ± 3 kJ/mol  ([1,3] hydrogen shift)
- C[Si](S)(OC=O)C(=N)S: Ea = 186 ± 3 kJ/mol, energy change -173 ± 3 kJ/mol
- C[Si](S)(OCO)C1=NS1: Ea = 218 ± 3 kJ/mol, energy change -2 ± 3 kJ/mol
C[BH2-]O[N+](=O)CBr
- CBO[NH+]([O-])CBr: Ea = 95 ± 2 kJ/mol, energy change -107 ± 2 kJ/mol  ([1,3] hydrogen shift)
- C[BH2-]O/[N+](O)=C\Br: Ea = 282 ± 2 kJ/mol, energy change +18 ± 2 kJ/mol  ([1,3] hydrogen shift)
- BC.O=NOCBr: Ea = 284 ± 2 kJ/mol, energy change +22 ± 2 kJ/mol
CCC(=N)CBr
- CC/C(N)=C\Br: Ea = 262 ± 2 kJ/mol, energy change +15 ± 2 kJ/mol  ([1,3] hydrogen shift)
- C/C=C(/N)CBr: Ea = 371 ± 2 kJ/mol, energy change +7 ± 2 kJ/mol  ([1,3] hydrogen shift)
- CBr.CCC#N: Ea = 409 ± 2 kJ/mol, energy change +20 ± 2 kJ/mol  (loss of bromomethane)
- CC.N#CCBr: Ea = 426 ± 2 kJ/mol, energy change +45 ± 2 kJ/mol  (loss of ethane)
CC(=C=S)C(=O)[C@H](C)[C@@H](C)S
- CC1=C(S)C[C@@H](S)[C@@H](C)C1=O: Ea = 226 ± 3 kJ/mol, energy change -93 ± 3 kJ/mol
- C[C@@H](S)[C@@H](C)/C(O)=C1/CC1=S: Ea = 229 ± 3 kJ/mol, energy change +132 ± 3 kJ/mol
- CC=S.CCC(=O)C(C)=C=S: Ea = 330 ± 3 kJ/mol, energy change +91 ± 3 kJ/mol
SCC#C/N=C/Cl
- Cl[CH-][N+]#CC1CS1: Ea = 216 ± 2 kJ/mol, energy change +46 ± 2 kJ/mol
- C=C=C=NC(S)Cl: Ea = 249 ± 2 kJ/mol, energy change +31 ± 2 kJ/mol  ([1,5] shift of a group)
- S/C=C\[C]/N=C\Cl: Ea = 268 ± 2 kJ/mol, energy change +32 ± 2 kJ/mol  ([1,2] hydrogen shift)
- Cl/C=N/C=C1\CS1: Ea = 270 ± 2 kJ/mol, energy change -58 ± 2 kJ/mol
- SC=C=C=NCCl: Ea = 315 ± 2 kJ/mol, energy change -1 ± 2 kJ/mol  ([1,5] hydrogen shift)
- ClC1NC#CCS1: Ea = 324 ± 2 kJ/mol, energy change +89 ± 2 kJ/mol
CC(=O)C(=O)O[C@H]1C[C@H](C)O1
- CC(=O)C(=O)OC(C)CC=O: Ea = 193 ± 2 kJ/mol, energy change -57 ± 2 kJ/mol
- CC(=O)C(=O)O.CC1C=CO1: Ea = 193 ± 2 kJ/mol, energy change +101 ± 2 kJ/mol
- C=CC.CC(=O)C(=O)OC=O: Ea = 250 ± 2 kJ/mol, energy change +36 ± 2 kJ/mol  (retro-[2+2] cycloaddition)
- C=COC(=O)C(C)=O.CC=O: Ea = 274 ± 2 kJ/mol, energy change +56 ± 2 kJ/mol  (retro-[2+2] cycloaddition)
- C=C(O)C(=O)O[C@H]1C[C@H](C)O1: Ea = 301 ± 2 kJ/mol, energy change +14 ± 2 kJ/mol  ([1,3] hydrogen shift)
- CC(=O)C(=O)O/C=C\C(C)O: Ea = 386 ± 2 kJ/mol, energy change -2 ± 2 kJ/mol
- C/C=C/C(O)OC(=O)C(C)=O: Ea = 401 ± 2 kJ/mol, energy change -34 ± 2 kJ/mol
C[C@]1(F)CO[C@H](Br)O[C@H]1O
- C[C@@](F)(C=O)CO[C@@H](O)Br: Ea = 224 ± 3 kJ/mol, energy change +46 ± 3 kJ/mol
- Br.C/C(O)=C(/F)COC=O: Ea = 289 ± 3 kJ/mol, energy change +57 ± 3 kJ/mol  (loss of hydrogen bromide)
- C=C1CO[C@H](Br)O[C@H]1O.F: Ea = 308 ± 3 kJ/mol, energy change +82 ± 3 kJ/mol  (loss of hydrogen fluoride)
- CC1=CO[C@H](Br)O[C@H]1O.F: Ea = 315 ± 3 kJ/mol, energy change +61 ± 3 kJ/mol  (loss of hydrogen fluoride)
- CC(F)(CO)COC(=O)Br: Ea = 330 ± 3 kJ/mol, energy change -20 ± 3 kJ/mol